Calculated reactions, lowest barriers found (gas phase, electronic energies; reactants and products apart; machine-learned potential)

# C=C(F)/C(C)=C/Cl
  CC1=C(F)CC1Cl   barrier 166 ± 2 kJ/mol, energy change 27 ± 2 kJ/mol
  C#C/C(C)=C/Cl.F   barrier 319 ± 2 kJ/mol, energy change 118 ± 2 kJ/mol

# C=C(CBr)C(F)=C=O
  O=C1CC(CBr)=C1F   barrier 91 ± 2 kJ/mol, energy change -49 ± 2 kJ/mol
  C=C1C(F)=C(O)C1Br   barrier 337 ± 3 kJ/mol, energy change 3 ± 2 kJ/mol

# CC1=C(O)C(S)=NCC1
  CC1=C(O)C(=S)NCC1   barrier 102 ± 3 kJ/mol, energy change -76 ± 3 kJ/mol
  CC1CC=NC(S)=C1O   barrier 192 ± 3 kJ/mol, energy change 5 ± 3 kJ/mol
  CC1=CCNC(S)=C1O   barrier 215 ± 3 kJ/mol, energy change 26 ± 3 kJ/mol
  CC1=C(O)C(S)=[NH+][CH-]C1   barrier 283 ± 3 kJ/mol, energy change 103 ± 3 kJ/mol
  CC1CCN=C(S)C1=O   barrier 295 ± 3 kJ/mol, energy change -33 ± 3 kJ/mol
  C[C@@H]1C(O)=C(S)N2C[C@H]12   barrier 299 ± 3 kJ/mol, energy change 97 ± 3 kJ/mol
  C=C1CCNC(S)=C1O   barrier 313 ± 3 kJ/mol, energy change 20 ± 3 kJ/mol

# OCOB(CO)COCF
  C=[O+][B-](O)(CO)COCF   barrier 151 ± 3 kJ/mol, energy change 61 ± 3 kJ/mol
  C=O.OCB(O)COCF   barrier 163 ± 3 kJ/mol, energy change 44 ± 3 kJ/mol
  CB(C=O)OCO.OCF   barrier 317 ± 3 kJ/mol, energy change 31 ± 3 kJ/mol
  OCCB(OCO)OCF   barrier 395 ± 3 kJ/mol, energy change -187 ± 3 kJ/mol

# C=C(C)SCC.NN(O)/C=C/O
  CCS[C@@H](C)C[C@@H](C=O)N(N)O   barrier 137 ± 4 kJ/mol, energy change -130 ± 4 kJ/mol
  CCSC(C)(C)C(C=O)N(N)O   barrier 144 ± 4 kJ/mol, energy change -120 ± 4 kJ/mol
  CCSC(C)CO/C=C/N(N)O   barrier 256 ± 4 kJ/mol, energy change -52 ± 4 kJ/mol

# N#CC[BH2-]n1cc(O)c#[n+]1
  N#CCBN/C=C(/O)C#N   barrier 29 ± 9 kJ/mol, energy change -491 ± 9 kJ/mol